Easiest reactions found, calculated (gas phase, electronic energies; products apart; closed-shell steps only; machine-learned potential)

Start: FC(F)(F)OCBr
- FCBr.O=C(F)F: energy change 10.5 ± 0.5 kcal/mol; Ea = 75.7 ± 0.5 kcal/mol
- C=O.FC(F)(F)Br: energy change 26.0 ± 0.5 kcal/mol; Ea = 93.0 ± 0.5 kcal/mol
- FCOC(F)(F)Br: energy change 10.4 ± 0.5 kcal/mol; Ea = 106.7 ± 0.5 kcal/mol

Start: NCBr
- Br.C=N: energy change 23.1 ± 0.2 kcal/mol; Ea = 27.8 ± 0.2 kcal/mol
- CNBr: energy change 26.2 ± 0.2 kcal/mol; Ea = 96.4 ± 2.0 kcal/mol

Start: FC(F)(F)c1ccc(CBr)cc1
- C=C1C=CC(Br)(C(F)(F)F)C=C1: energy change 27.6 ± 0.8 kcal/mol; Ea = 65.7 ± 2.2 kcal/mol
- FC(F)=C1C=CC(CBr)=CC1F: energy change 44.7 ± 0.8 kcal/mol; Ea = 81.7 ± 0.8 kcal/mol
- FC(F)=C1C=CC(F)(CBr)C=C1: energy change 41.7 ± 0.8 kcal/mol; Ea = 101.3 ± 0.9 kcal/mol

Start: BrCc1ccccc1
- C=C1C=CC(Br)C=C1: energy change 25.5 ± 0.6 kcal/mol; Ea = 63.1 ± 2.1 kcal/mol
- BrC=C1C=CCC=C1: energy change 27.7 ± 0.6 kcal/mol; Ea = 98.1 ± 0.6 kcal/mol
- BrC[C@]12C=C[C@@H]3[C@H]1[C@@H]32: energy change 74.0 ± 0.6 kcal/mol; Ea = 104.4 ± 0.6 kcal/mol

Start: OCBr
- Br.C=O: energy change 16.3 ± 0.3 kcal/mol; Ea = 37.4 ± 0.3 kcal/mol
- O=CBr.[H][H]: energy change 22.1 ± 0.2 kcal/mol; Ea = 93.1 ± 0.2 kcal/mol

Start: ClCCBr
- Br.C=CCl: energy change 22.0 ± 0.3 kcal/mol; Ea = 64.9 ± 0.3 kcal/mol
- C=CBr.Cl: energy change 20.8 ± 0.3 kcal/mol; Ea = 67.3 ± 0.3 kcal/mol
- CC(Cl)Br: energy change 1.3 ± 0.3 kcal/mol; Ea = 78.8 ± 0.3 kcal/mol
- Cl/C=C\Br.[H][H]: energy change 40.2 ± 0.3 kcal/mol; Ea = 113.9 ± 0.3 kcal/mol